Computed reactions, easiest found (gas phase, no zero-point energy; products apart; closed-shell steps only; machine-learned potential)

From CC(C)[C@@H]1CC[C@@]1(C)Cl

| product | barrier (kcal/mol) | reaction energy (kcal/mol) | kind |
|---|---|---|---|
| C=C1CCC1C(C)C.Cl | 54 ± 1 | 25 ± 1 | loss of hydrogen chloride |
| C=C(C)Cl.C=CC(C)C | 66 ± 2 | 25 ± 1 | retro-[2+2] cycloaddition |
| C/C(Cl)=C\C(C)C.C=C | 71 ± 2 | 26 ± 1 | retro-[2+2] cycloaddition |

* * *

From CCCO/C(C)=C(\C)CF

| product | barrier (kcal/mol) | reaction energy (kcal/mol) | kind |
|---|---|---|---|
| C=CC.CC(=O)C(C)CF | 45 ± 1 | 2 ± 1 | loss of propene |
| C=C=C(C)CF.CCCO | 77 ± 1 | 31 ± 1 |  |

* * *

From C=C(C)CCC(C)(C)CO

| product | barrier (kcal/mol) | reaction energy (kcal/mol) | kind |
|---|---|---|---|
| C=C(C)CCC(C)C.C=O | 92 ± 1 | 20 ± 1 | loss of formaldehyde |

* * *

From CC(O)(O)CN=N

| product | barrier (kcal/mol) | reaction energy (kcal/mol) | kind |
|---|---|---|---|
| C=NN.CC(=O)O | 44 ± 1 | -3 ± 1 | loss of acetic acid |
| CC(=O)CN=N.O | 49 ± 1 | 11 ± 1 | loss of water |
| C/C(O)=C/N=N.O | 63 ± 1 | 10 ± 1 | loss of water |
| C=C(O)O.C=NN | 69 ± 1 | 24 ± 1 |  |

* * *

From C1=N[C@@]23CN[C@]12C3

| product | barrier (kcal/mol) | reaction energy (kcal/mol) | kind |
|---|---|---|---|
| C=C1CN[C]C=N1 | 15 ± 1 | -41 ± 1 |  |
| C=C1CC(=N)C=N1 | 27 ± 2 | -84 ± 1 |  |
| C1=C2CC(=CN2)N1 | 64 ± 1 | 51 ± 2 |  |

* * *

From CO[C@@H](C)[C@H](N)SN

| product | barrier (kcal/mol) | reaction energy (kcal/mol) | kind |
|---|---|---|---|
| C=CC(N)SN.CO | 71 ± 1 | 20 ± 1 | loss of methanol |